Calculated reactions, lowest barriers found (gas phase, electronic energies; reactants and products apart; closed-shell steps only; from a machine-learned potential)

reactant: S=C1C[C@H]2C[C@@H]1O2
product: OC1CC=CC1=S
barrier: 59 ± 1 kcal/mol
reaction energy: -28 ± 1 kcal/mol

reactant: S=C1C[C@H]2C[C@@H]1O2
product: SC1=C[C@H]2C[C@@H]1O2
barrier: 72 ± 1 kcal/mol
reaction energy: 16 ± 1 kcal/mol

reactant: S=C1C[C@H]2C[C@@H]1O2
product: OC1CC2=C(C1)S2
barrier: 75 ± 1 kcal/mol
reaction energy: 33 ± 1 kcal/mol

reactant: S=C1C[C@H]2C[C@@H]1O2
product: SC1=C2CC(C1)O2
barrier: 80 ± 1 kcal/mol
reaction energy: 65 ± 2 kcal/mol

---

reactant: CC1CC(Br)=NC=C1S
product: C[C@H]1C=C(Br)N=C[C@H]1S
barrier: 48 ± 1 kcal/mol
reaction energy: 9 ± 1 kcal/mol

reactant: CC1CC(Br)=NC=C1S
product: C[C@H]1CC(Br)=N[C@@H]2S[C@H]12
barrier: 50 ± 2 kcal/mol
reaction energy: -1 ± 1 kcal/mol

reactant: CC1CC(Br)=NC=C1S
product: CC1CC(Br)=NCC1=S
barrier: 57 ± 1 kcal/mol
reaction energy: 0 ± 1 kcal/mol

reactant: CC1CC(Br)=NC=C1S
product: S[C@]12C=N[C@H](Br)C[C@H]1C2
barrier: 62 ± 1 kcal/mol
reaction energy: 13 ± 1 kcal/mol

reactant: CC1CC(Br)=NC=C1S
product: CC1(Br)CC=C(S)C=N1
barrier: 63 ± 1 kcal/mol
reaction energy: 1 ± 1 kcal/mol

reactant: CC1CC(Br)=NC=C1S
product: Br.CC1C=C=NC=C1S
barrier: 73 ± 1 kcal/mol
reaction energy: 63 ± 1 kcal/mol

---

reactant: CC1=C(C=O)N=CCC1C
product: C[C@H]1C=CN=C(C=O)[C@@H]1C
barrier: 44 ± 1 kcal/mol
reaction energy: 0 ± 1 kcal/mol

reactant: CC1=C(C=O)N=CCC1C
product: C[C@H]1C(C=O)=NC=C[C@H]1C
barrier: 49 ± 1 kcal/mol
reaction energy: 1 ± 1 kcal/mol

reactant: CC1=C(C=O)N=CCC1C
product: C[C@H]1C(C=O)=N[C@@H]2C[C@@]21C
barrier: 53 ± 1 kcal/mol
reaction energy: 10 ± 1 kcal/mol

reactant: CC1=C(C=O)N=CCC1C
product: CC1=CCC(C)N=C1C=O
barrier: 61 ± 1 kcal/mol
reaction energy: 0 ± 1 kcal/mol

reactant: CC1=C(C=O)N=CCC1C
product: C[C@]12C[C@H]1CCN=C2C=O
barrier: 62 ± 1 kcal/mol
reaction energy: 10 ± 1 kcal/mol

reactant: CC1=C(C=O)N=CCC1C
product: C[C@H]1CC=N[C@]2(C=O)C[C@H]12
barrier: 73 ± 2 kcal/mol
reaction energy: 8 ± 1 kcal/mol

---

reactant: CONC(=S)C#CN
product: CO/N=C(/S)C#CN
barrier: 32 ± 1 kcal/mol
reaction energy: 1 ± 1 kcal/mol

reactant: CONC(=S)C#CN
product: CONC(S)=C=C=N
barrier: 37 ± 1 kcal/mol
reaction energy: 10 ± 1 kcal/mol

reactant: CONC(=S)C#CN
product: C=O.N=C(S)C#CN
barrier: 38 ± 1 kcal/mol
reaction energy: -13 ± 1 kcal/mol

reactant: CONC(=S)C#CN
product: CONC1=C=C(N)S1
barrier: 42 ± 1 kcal/mol
reaction energy: 36 ± 1 kcal/mol

reactant: CONC(=S)C#CN
product: COC(N)=C=C1NS1
barrier: 52 ± 1 kcal/mol
reaction energy: -7 ± 1 kcal/mol

reactant: CONC(=S)C#CN
product: CONC(=S)C=C=N
barrier: 74 ± 1 kcal/mol
reaction energy: -15 ± 1 kcal/mol

reactant: CONC(=S)C#CN
product: CONC1=C(C=N)S1
barrier: 75 ± 1 kcal/mol
reaction energy: 21 ± 1 kcal/mol

---

reactant: CO[C@H](O)[C@@](C)(O)[C@@H](C)O
product: CO.C[C@@H](O)[C@](C)(O)C=O
barrier: 46 ± 1 kcal/mol
reaction energy: 15 ± 1 kcal/mol

reactant: CO[C@H](O)[C@@](C)(O)[C@@H](C)O
product: C=C[C@](C)(O)[C@@H](O)OC.O
barrier: 79 ± 1 kcal/mol
reaction energy: 20 ± 1 kcal/mol

reactant: CO[C@H](O)[C@@](C)(O)[C@@H](C)O
product: CO[C@](C)(C(O)O)[C@@H](C)O
barrier: 88 ± 1 kcal/mol
reaction energy: 6 ± 1 kcal/mol

reactant: CO[C@H](O)[C@@](C)(O)[C@@H](C)O
product: C.CO[C@H](O)C(=O)[C@@H](C)O
barrier: 91 ± 1 kcal/mol
reaction energy: 19 ± 1 kcal/mol

reactant: CO[C@H](O)[C@@](C)(O)[C@@H](C)O
product: CC=O.CO[C@H](O)[C@@H](C)O
barrier: 102 ± 1 kcal/mol
reaction energy: 17 ± 1 kcal/mol

reactant: CO[C@H](O)[C@@](C)(O)[C@@H](C)O
product: CCO.COC(O)C(C)=O
barrier: 103 ± 1 kcal/mol
reaction energy: 18 ± 1 kcal/mol

---

reactant: C#CCl.[CH2-][S+](C)C
product: [CH-]=C(Cl)C[S+](C)C
barrier: 15 ± 1 kcal/mol
reaction energy: -9 ± 1 kcal/mol

---

reactant: BrC1=C=NNC1.C=C(N)C(N)=O
product: N/C([O-])=C(\N)CC1=C(Br)C[NH+]=N1
barrier: 4 ± 2 kcal/mol
reaction energy: -50 ± 2 kcal/mol

---

reactant: C1=CN=CCC1
product: C1=CCCN=C1
barrier: 44 ± 1 kcal/mol
reaction energy: 0 ± 1 kcal/mol

reactant: C1=CN=CCC1
product: C=C/C=N\C=C
barrier: 49 ± 1 kcal/mol
reaction energy: 20 ± 1 kcal/mol

reactant: C1=CN=CCC1
product: C1=N[C@H]2C[C@H]2C1
barrier: 60 ± 1 kcal/mol
reaction energy: 9 ± 1 kcal/mol

reactant: C1=CN=CCC1
product: C1=NC[C@H]2C[C@@H]12
barrier: 65 ± 1 kcal/mol
reaction energy: 9 ± 1 kcal/mol

reactant: C1=CN=CCC1
product: C1=CN2CC2C1
barrier: 72 ± 1 kcal/mol
reaction energy: 20 ± 1 kcal/mol